Computed reactions and their energies (gas phase, electronic energies; reactants and products apart; ±0.8 kcal/mol)

**C[C@@]12CN[C@@](N)(OC1)C2=C=O**

| product | reaction energy (kcal/mol) | kind |
|---|---|---|
| CC1(CO)CN=C(N)C1=C=O | -13.1 |  |
| CC1(C=C=O)CN=C(N)OC1 | -13.1 |  |
| CC1(C=O)CNC(N)=C1C=O | -25.2 |  |
| CC1(CO)CNC(=N)C1=C=O | -10.9 |  |
| CC1(CN)COC(=N)C1=C=O | -9.3 |  |

**OC/N=C\S.S/C=N/OCCl**

| product | reaction energy (kcal/mol) | kind |
|---|---|---|
| O/C=N\[C@@H](S)[C@@H](S)NOCCl | -16.0 | addition |
| OCN(CS)N(C=S)OCCl | 5.5 | addition |

**CC(C)SC(=N)P**

| product | reaction energy (kcal/mol) | kind |
|---|---|---|
| CC(C)SC(N)=P | -0.8 | [1,3] hydrogen shift |
| C=CC.NC(P)=S | 17.9 | loss of propene |
| CC(C)S.N=C=P | 23.8 |  |
| CC(C)S.N#CP | 7.6 |  |
| CC(C)SPC=N | -8.0 |  |
| CC(C)NC(P)=S | -7.9 | [1,3] shift of a group |